Computed reactions, easiest found (electronic energies, gas phase; products apart; closed-shell steps only; ±3 kJ/mol)

reaction, barrier, reaction energy (kJ/mol)
NCS/C=C\O >> C=N.O/C=C\S  167  +98
NCS/C=C\O >> C=N.OCC=S  183  +116
CN/C(O)=N/C=C(\C)C(=S)Br >> CNC(=O)/N=C\C(C)C(=S)Br  99  -10
CN/C(O)=N/C=C(\C)C(=S)Br >> C[NH2+]C(=O)/N=C/C(C)=C(/[S-])Br  166  +54
CN/C(O)=N/C=C(\C)C(=S)Br >> C[NH2+]C(=O)/N=C/C(C)=C(\[S-])Br  173  +65
CN/C(O)=N/C=C(\C)C(=S)Br >> C=C(/C=N\C(O)NC)C(=S)Br  231  +126
CN/C(O)=N/C=C(\C)C(=S)Br >> CN=C=N/C=C(\C)C(=S)Br.O  251  +111
O[C@H]1ONC[C@]1(O)F >> O=CC(O)(F)CNO  190  +34
O[C@H]1ONC[C@]1(O)F >> O=NCC(O)(F)[CH-][OH2+]  452  +395
C=CCC(C)(Br)C(C)C >> Br.C=CCC(=C)C(C)C  183  +94
C=CCC(C)(Br)C(C)C >> Br.C=CCC(C)=C(C)C  189  +89
C=CCC(C)(Br)C(C)C >> C=CCC(C)(C)C(C)Br  246  +1
C=CCC(C)(Br)C(C)C >> C=C(Br)C(C)C.C=CC  270  +103
C=CCC(C)(Br)C(C)C >> C[C@H]1CCCC[C@]1(C)Br  436  -94